Calculated relative energies of isomers, kcal/mol (gas phase, electronic energies; best shapes found; ±0.6 kcal/mol)

C=CC1(Cl)OCCP1F < C=CC1(F)OCCP1Cl < C=CC(F)(Cl)P1CCO1
0.0, 3.1, 28.4

---

FC1=CNCC1F < N=C[C@@]1(F)C[C@H]1F < C=[NH+][CH-]/C(F)=C/F
0.0, 16.5, 42.9

---

C/C=C(\Cl)CNC(=O)CC < CCC(=O)C/N=C(\Cl)CC < C/C=C1/CNC(Cl)(CC)O1 < C/C=C(\O)C/N=C(\Cl)CC < C/C=C(\O)CN/C(Cl)=C/C
0.0, 8.7, 11.2, 16.6, 26.3

---

CC#CC(C)NC(=O)C[SiH3] < C=C(/C=C/C)OC(=N)C[SiH3] < CC=C=C(C)OC(=N)C[SiH3] < CC=C=C(C)O/C(N)=C/[SiH3]
0.0, 4.2, 20.0, 25.9

---

COC(=O)C(C)(O)C(C)=O < COC(=O)[C@@]1(C)O[C@@]1(C)O < CO[C@@]1(O)O[C@]1(C)C(C)=O < C=C1O[C@@](O)(OC)[C@@]1(C)O
0.0, 14.7, 29.6, 34.0

---

C=C=NCCOC < C#CNCCOC < CC#[N+][CH-]COC
0.0, 14.2, 19.5

---

C=CC(/C=C\S)=C/O < C=C/C(=C/C=S)CO < C=CC1=CCSOC1 < C=CC(=C)/C=C\SO < OCC1=CCC1C=S < C=CC1(/C=C\S)CO1
0.0, 5.1, 6.1, 14.7, 17.2, 21.3

---

O=C1NCCN2C[SiH]12 < OC1=NCCN2C[SiH]12 < O=C=NCCN1C[SiH2]1 < OC1=NCC[NH+]2C[Si-]12 < C=NC/[SiH]=C(/O)N=C
0.0, 8.6, 8.8, 12.5, 47.8

---

O=C=C/C=C(/F)CO < O=C1C=CC1(F)CO < O=C1C[C@@H]2OC[C@]12F
0.0, 1.3, 13.6

---

C/C(Br)=C/CC(=S)Cl < C=CC(C)(Br)C(=S)Cl < C/C(Br)=C(/Cl)CC=S < C=C(Cl)C(C)(Br)C=S < C[C@@]1(Br)[C@@H]2C[C@@]1(Cl)S2
0.0, 4.8, 6.1, 6.8, 23.1